Calculated relative energies of isomers, kJ/mol (electronic energies, gas phase; best shapes found; machine-learned potential, ±2 kJ/mol)

| isomer | energy |
|---|---|
| CCC1CN(S)C=N1 | 0 |
| CC/C(C)=N/C=N/S | 34 |
| C/C=C/CN(S)C=N | 50 |
| C=NC(S)/N=C/CC | 63 |
| CCC1CN(S)[C]N1 | 102 |
| CCC1CN1/C=N/S | 110 |

| isomer | energy |
|---|---|
| CN1N[C@H](C=C=O)[C@@]1(C)[SiH3] | 0 |
| CN(N)[C@]1(C)[SiH2][C@H]1C=C=O | 15 |
| CN(N)C(C)([SiH3])C=C=C=O | 30 |